Computed reactions, easiest found (gas phase, no zero-point energy; products apart; closed-shell steps only; machine-learned potential)

From CC1=NN[C@@H](C)[C@@H](C)C1=O
1. C/C=C(O)/C(C)=N\N=C\C; barrier 235 ± 3 kJ/mol   energy change 80 ± 3 kJ/mol
2. C\C=N/N=C(C)\C(O)=C/C; barrier 256 ± 3 kJ/mol   energy change 114 ± 3 kJ/mol
3. CC(=N)C(=O)C(C)C(C)=N; barrier 286 ± 9 kJ/mol   energy change -19 ± 3 kJ/mol
4. C=CN/N=C(C)\C(O)=C\C; barrier 293 ± 3 kJ/mol   energy change 140 ± 3 kJ/mol
5. C=C1NN[C@@H](C)[C@@H](C)C1=O; barrier 314 ± 3 kJ/mol   energy change 76 ± 3 kJ/mol  ([1,3] hydrogen shift)
6. C.CC1=NN=CC(C)C1=O; barrier 435 ± 3 kJ/mol   energy change 110 ± 3 kJ/mol  (loss of methane)
From CC[C@@]1(C)SC[C@@H]1C
1. C=C(CC)C(C)CS; barrier 230 ± 9 kJ/mol   energy change 23 ± 2 kJ/mol
2. C/C=C(\C)CC.C=S; barrier 240 ± 9 kJ/mol   energy change 134 ± 2 kJ/mol  (retro-[2+2] cycloaddition)